Substituent effects on [R]CC(=O)O with bromide (substitution at carbon), calculated (gas phase, no zero-point energy; relative to the pair in contact; closed-shell steps only; lowest routes found)

R = allyl: C=CCCC(=O)O.[Br-] → C=CCCBr.O=[C-]O

barrier, kJ/mol
O=C(O)CCO.[Br-] → O=[C-]O.OCCBr: 317 ± 2
C=CCC(=O)O.[Br-] → C=CCBr.O=[C-]O: 350 ± 2
C=CCCC(=O)O.[Br-] → C=CCCBr.O=[C-]O: 305 ± 2
CC(=O)O.[Br-] → CBr.O=[C-]O: 325 ± 2
O=C(O)CC1CC1.[Br-] → BrCC1CC1.O=[C-]O: 321 ± 2
O=C(O)CF.[Br-] → FCBr.O=[C-]O: 331 ± 2
CC(C)(C)CC(=O)O.[Br-] → CC(C)(C)CBr.O=[C-]O: 374 ± 3